Calculated reactions, lowest barriers found (electronic energies, gas phase; closed-shell steps only; ±5 kJ/mol)

O=C1[C@H](OC(F)(F)F)CC[C@H]1c1ccc(F)cc1

| product | barrier (kJ/mol) | reaction energy (kJ/mol) | kind |
|---|---|---|---|
| FC1=C[C@H]2O[C@@H]3C(=C2C=C1)CC[C@H]3OC(F)(F)F | 303 | +144 |  |